Isomers by computed energy, kcal/mol (gas phase, no zero-point energy; best shapes found; ±0.4 kcal/mol)

isomer,energy
C=C([O-])CC(F)F,0.0
C=C(O)[CH-]C(F)F,21.8
[CH-]=C(O)CC(F)F,42.7

isomer,energy
C/C=C/C(N)F,0.0
CC(N)/C=C\F,9.2
CC[C@H]1N[C@H]1F,17.3
C[C@H]1[C@@H](N)[C@@H]1F,17.7
CC[C@H]1N[C@@H]1F,17.7